Computed reactions, easiest found (electronic energies, gas phase; relative to separate molecules; products apart, ions in contact; closed-shell steps only)

Reactant: CCN(C)C(=O)C(C)(C)CC
Product: CCN(C)[C@@]1(O)[C@@H](C)C1(C)C
Reaction energy: 29.2 ± 0.8 kcal/mol
Barrier: 80.7 ± 0.8 kcal/mol

Reactant: CCN(C)C(=O)C(C)(C)CC
Product: C/C=N/C.CCC(C)(C)C=O
Reaction energy: 28.1 ± 0.8 kcal/mol
Barrier: 86.1 ± 0.8 kcal/mol

Reactant: CCN(C)C(=O)C(C)(C)CC
Product: C=NCC.CCC(C)(C)C=O
Reaction energy: 32.1 ± 0.8 kcal/mol
Barrier: 90.7 ± 0.8 kcal/mol


Reactant: CC(C)(Cl)C(Cl)=C=N
Product: CC(C)=C(Cl)C#N.Cl
Reaction energy: -11.4 ± 0.6 kcal/mol
Barrier: 30.9 ± 0.6 kcal/mol

Reactant: CC(C)(Cl)C(Cl)=C=N
Product: CC(C)=C(Cl)C(=N)Cl
Reaction energy: -13.2 ± 0.6 kcal/mol
Barrier: 31.9 ± 0.6 kcal/mol

Reactant: CC(C)(Cl)C(Cl)=C=N
Product: CC(C)(Cl)C1(Cl)C=N1
Reaction energy: 11.3 ± 0.6 kcal/mol
Barrier: 63.2 ± 0.6 kcal/mol

Reactant: CC(C)(Cl)C(Cl)=C=N
Product: C=C(C)Cl.NC#CCl
Reaction energy: 42.4 ± 0.6 kcal/mol
Barrier: 71.8 ± 0.6 kcal/mol


Reactant: C=NOC(C)O.C[C@@H]1N=C[C@H]1N
Product: C=NO[C@@H](C)O/C=N\[C@@H](C)[CH-][NH3+]
Reaction energy: 33.8 ± 0.8 kcal/mol
Barrier: 69.4 ± 0.9 kcal/mol


Reactant: C=CC(CC(C)=O)S(C)=O
Product: C=CC1CC(C)(O)O[S+]1[CH2-]
Reaction energy: 20.9 ± 0.7 kcal/mol
Barrier: 42.5 ± 0.7 kcal/mol

Reactant: C=CC(CC(C)=O)S(C)=O
Product: C=C[C-]1CC(C)(O)O[S+]1C
Reaction energy: 28.0 ± 0.7 kcal/mol
Barrier: 48.0 ± 0.7 kcal/mol

Reactant: C=CC(CC(C)=O)S(C)=O
Product: C=CC(CC(C)=O)[S+]([CH2-])O
Reaction energy: 28.8 ± 0.7 kcal/mol
Barrier: 51.0 ± 0.7 kcal/mol

Reactant: C=CC(CC(C)=O)S(C)=O
Product: C=C1CC(S(C)=O)C(C)O1
Reaction energy: -0.9 ± 0.7 kcal/mol
Barrier: 56.1 ± 0.7 kcal/mol

Reactant: C=CC(CC(C)=O)S(C)=O
Product: CS(=O)C1=CCC(C)(O)C1
Reaction energy: -4.5 ± 0.7 kcal/mol
Barrier: 59.1 ± 0.7 kcal/mol

Reactant: C=CC(CC(C)=O)S(C)=O
Product: C=CC(/C=C(\C)O)S(C)=O
Reaction energy: 10.9 ± 0.7 kcal/mol
Barrier: 69.3 ± 0.7 kcal/mol

Reactant: C=CC(CC(C)=O)S(C)=O
Product: CC(=O)C[C-]1CCO[S+]1C
Reaction energy: 29.4 ± 0.7 kcal/mol
Barrier: 99.6 ± 0.7 kcal/mol


Reactant: O=C(OF)C1OO1
Product: C1=[O+]O1.O=C=O.[F-]
Reaction energy: 19.4 ± 2.1 kcal/mol
Barrier: 28.1 ± 2.1 kcal/mol


Reactant: CC1C(=O)CC2=C1SC2
Product: C=C1CC(=O)C(C)C1=S
Reaction energy: -13.2 ± 0.6 kcal/mol
Barrier: 24.1 ± 0.6 kcal/mol

Reactant: CC1C(=O)CC2=C1SC2
Product: C/C=C1/SC/C1=C/C=O
Reaction energy: 10.5 ± 0.6 kcal/mol
Barrier: 63.4 ± 0.7 kcal/mol

Reactant: CC1C(=O)CC2=C1SC2
Product: CC1C(O)=CC2=C1SC2
Reaction energy: 14.1 ± 0.6 kcal/mol
Barrier: 76.5 ± 0.7 kcal/mol